Lowest calculated barriers found (gas phase, electronic energies; reactants and products apart; closed-shell steps only; ±0.8 kcal/mol)

Reactions of CCCC(O)(CSN=O)NP
* CCCC(=O)CSN=O.NP, activation energy 43.8 kcal/mol, reaction energy 10.1 kcal/mol
* CCC/C(CSN=O)=N/P.O, activation energy 57.1 kcal/mol, reaction energy 13.0 kcal/mol
* CCC/C(CSN=O)=N\P.O, activation energy 57.2 kcal/mol, reaction energy 12.3 kcal/mol
* CCC/C(O)=C/SN=O.NP, activation energy 61.0 kcal/mol, reaction energy 19.4 kcal/mol
* CCC/C(=C/SN=O)NP.O, activation energy 64.4 kcal/mol, reaction energy 12.1 kcal/mol
* CCCC(=O)NP.CSN=O, activation energy 68.0 kcal/mol, reaction energy -2.8 kcal/mol
* CCC.O=NSC/C(O)=N\P, activation energy 98.6 kcal/mol, reaction energy 11.8 kcal/mol

---

Reactions of C/C(N)=C1/BC1.OC1CCOP1
* C/C(N)=C(\C)B[C@H]1COP[C@H]1O, activation energy 21.2 kcal/mol, reaction energy -49.6 kcal/mol

---

Reactions of C=CC(O)PS.CC(=N)C(Cl)Cl
* CC(N[C@H](C)[C@H](O)PS)=C(Cl)Cl, activation energy 34.7 kcal/mol, reaction energy -18.6 kcal/mol
* C=C(N[C@H](C)[C@H](O)PS)C(Cl)Cl, activation energy 34.9 kcal/mol, reaction energy -16.6 kcal/mol
* C=C[C@H](O[C@@](C)(N)C(Cl)Cl)PS, activation energy 38.2 kcal/mol, reaction energy -14.9 kcal/mol
* CC(N[C@H](C)[C@@H](O)PS)=C(Cl)Cl, activation energy 41.8 kcal/mol, reaction energy -18.9 kcal/mol
* C=C(NCCC(O)PS)C(Cl)Cl, activation energy 45.7 kcal/mol, reaction energy -14.3 kcal/mol

---

Reactions of CC1(CCl)COC(=O)N1
* CC1(CCl)COC(O)=N1, activation energy 56.8 kcal/mol, reaction energy 14.3 kcal/mol
* CC(CO)(CCl)N=C=O, activation energy 80.4 kcal/mol, reaction energy 15.5 kcal/mol
* C=C(CCl)COC(N)=O, activation energy 83.2 kcal/mol, reaction energy 13.3 kcal/mol
* C=C(CCl)COC(=N)O, activation energy 84.5 kcal/mol, reaction energy 32.8 kcal/mol
* CC(C=O)(CCl)NC=O, activation energy 93.2 kcal/mol, reaction energy 15.1 kcal/mol
* COC(=O)/N=C(\C)CCl, activation energy 114.2 kcal/mol, reaction energy 20.8 kcal/mol